Loss of ketene: 12 computed examples (electronic energies, gas phase; products apart; closed-shell steps only; from a machine-learned potential)

(barrier, reaction energy; kcal/mol)
C#CO[SiH2]C → C=C=O.C=[SiH2]: 57.5 ± 0.4, 44.1 ± 0.3
CC(=O)c1nccc(-c2cccs2)n1 → C=C=O.c1csc(-c2ccncn2)c1: 88.3 ± 1.0, 27.8 ± 1.0
CC(=O)Oc1ccncn1 → C=C=O.O=c1ccnc[nH]1: 40.6 ± 0.7, 26.8 ± 0.7
CC(=O)Oc1nccc(C(F)F)n1 → C=C=O.Oc1nccc(C(F)F)n1: 60.7 ± 0.9, 28.7 ± 0.9
CCc1nccc(OC(C)=O)n1 → C=C=O.CCc1nccc(=O)[nH]1: 39.2 ± 0.8, 26.0 ± 0.8
CC(=O)Oc1nccc(C(=O)O)n1 → C=C=O.O=C(O)c1ccnc(=O)[nH]1: 43.8 ± 0.9, 29.2 ± 0.9
C=C(O)C#CO/C(=C/C)CCl → C#CO/C(=C/C)CCl.C=C=O: 70.8 ± 0.8, 19.1 ± 0.8
CC(=O)Oc1nccc(C(=O)O)n1 → C=C=O.O=C(O)c1cc[nH]c(=O)n1: 44.3 ± 0.9, 31.7 ± 0.9
C=CP(C)C(C)=O → C/C=P\C.C=C=O: 65.9 ± 0.5, 28.2 ± 0.5
C=C(O)CN1CCS1 → C=C=O.CN1CCS1: 100.3 ± 0.6, 19.3 ± 0.6
CC(=O)Oc1ncccn1 → C=C=O.O=c1nccc[nH]1: 43.4 ± 0.7, 31.4 ± 0.7
CC(=O)c1ccnc(C(C)=O)n1 → C=C=O.CC(=O)c1ncccn1: 89.8 ± 0.8, 31.7 ± 0.8